Computed reactions and their energies (electronic energies, gas phase; relative to separate molecules; closed-shell steps only; ±0.4 kcal/mol)

reactant: C=C=C.NN
product: C=C(N)CN
reaction energy: -61.0 kcal/mol